Easiest reactions found, calculated (gas phase, no zero-point energy; reactants and products apart)

{"reactant": "CC/N=C(\\F)[C@H](Br)[C@H](C)F", "reactions_kj_mol": [{"product": "CCN=C=C(Br)C(C)F.F", "reaction_energy": 122, "barrier": 227, "error": 3, "type": "loss of hydrogen fluoride"}, {"product": "Br.C/C=N/C(F)=C/C(C)F", "reaction_energy": 81, "barrier": 258, "error": 3, "type": "loss of hydrogen bromide"}, {"product": "C=CC(Br)/C(F)=N/CC.F", "reaction_energy": 65, "barrier": 267, "error": 3, "type": "loss of hydrogen fluoride"}, {"product": "C/C=C(Br)\\C(F)=N\\CC.F", "reaction_energy": 64, "barrier": 273, "error": 3, "type": "loss of hydrogen fluoride"}, {"product": "C=CF.CCN/C(F)=C/Br", "reaction_energy": 162, "barrier": 275, "error": 3}, {"product": "CCN/C(F)=C(/Br)C(C)F", "reaction_energy": 46, "barrier": 279, "error": 3, "type": "[1,3] hydrogen shift"}]}

{"reactant": "N#COC1CS1.N=C=CC(S)Br", "reactions_kj_mol": [{"product": "N#C[C@H](C(=N)O[C@H]1CS1)[C@H](S)Br", "reaction_energy": -221, "barrier": 51, "error": 4, "type": "addition"}, {"product": "N=C(/C=C(\\S)Br)C(=N)OC1CS1", "reaction_energy": -176, "barrier": 125, "error": 4, "type": "addition"}]}

{"reactant": "O=C1N=CCNC1(F)F", "reactions_kj_mol": [{"product": "F.O=C1N=CCN=C1F", "reaction_energy": 44, "barrier": 223, "error": 3, "type": "loss of hydrogen fluoride"}, {"product": "C=CN=C=O.N=C(F)F", "reaction_energy": 61, "barrier": 264, "error": 3, "type": "retro-[4+2] cycloaddition"}, {"product": "O=C=NC1CNC1(F)F", "reaction_energy": 1, "barrier": 274, "error": 9, "type": "[1,3] shift of a group"}, {"product": "OC12N=CCN1C2(F)F", "reaction_energy": 115, "barrier": 290, "error": 3}, {"product": "[C-]#[N+]C(=O)C(F)(F)NC", "reaction_energy": 100, "barrier": 375, "error": 3}, {"product": "C=NC(=O)C(F)(F)N=C", "reaction_energy": 93, "barrier": 482, "error": 3}]}

{"reactant": "C[C@H]1[C@H]2C[C@H](N2)O[C@@]1(C)S", "reactions_kj_mol": [{"product": "CC(=S)[C@@H](C)[C@H]1C[C@@H](O)N1", "reaction_energy": -1, "barrier": 145, "error": 3}, {"product": "C=C[C@H](C)[C@](C)(S)OC=N", "reaction_energy": -14, "barrier": 222, "error": 9}, {"product": "C=CO[C@@](C)(S)[C@@H](C)C=N", "reaction_energy": 29, "barrier": 299, "error": 3}, {"product": "CC[C@H]1C[C@@H](OC(C)=S)N1", "reaction_energy": -13, "barrier": 320, "error": 3}, {"product": "C[C@H]1[C@H]2[CH-][C@H]([NH2+]2)O[C@@]1(C)S", "reaction_energy": 262, "barrier": 321, "error": 3, "type": "hydrogen shift"}, {"product": "CC(=[SH+])[C@@H](C)[C@H]1C[C@@H]([O-])N1", "reaction_energy": 303, "barrier": 327, "error": 9, "type": "ring opening"}]}